Calculated start, saddle point and product (gas phase, no zero-point energy; machine-learned potential, ±4 kJ/mol)

COc1ccc(COC(=O)CS)cc1 → COC1=C[C@@H]2SCC(=O)OC[C@H]2C=C1

Start (Å)
C -4.117 -0.171 0.536
C -3.088 0.905 0.336
O -2.849 1.785 1.122
O -2.449 0.724 -0.831
C -1.307 1.585 -1.072
S -3.328 -1.667 1.197
C -0.055 0.953 -0.552
C 0.751 0.195 -1.389
C 1.901 -0.438 -0.916
C 2.243 -0.307 0.426
O 3.335 -0.875 0.998
C 4.155 -1.672 0.166
C 1.440 0.454 1.280
C 0.305 1.076 0.795
H -4.827 0.154 1.289
H -4.631 -0.398 -0.395
H -1.273 1.691 -2.153
H -1.499 2.548 -0.608
H -2.528 -1.872 0.145
H 0.488 0.090 -2.434
H 2.509 -1.014 -1.595
H 4.586 -1.083 -0.645
H 3.596 -2.510 -0.252
H 4.949 -2.047 0.802
H 1.726 0.539 2.318
H -0.318 1.658 1.460

Saddle point (Å), 276 kJ/mol above the start
C -3.746 0.230 0.824
C -3.019 1.424 0.296
O -2.651 2.371 0.943
O -2.668 1.252 -1.014
C -1.295 1.550 -1.290
S -2.422 -1.004 1.096
C -0.432 0.446 -0.680
C 0.679 -0.069 -1.481
C 1.761 -0.658 -0.918
C 1.890 -0.659 0.507
O 2.925 -1.218 1.135
C 3.932 -1.866 0.363
C 0.965 -0.011 1.320
C -0.161 0.567 0.770
H -4.247 0.477 1.754
H -4.449 -0.165 0.094
H -1.208 1.548 -2.373
H -1.039 2.534 -0.900
H -1.169 -0.442 -0.644
H 0.566 -0.069 -2.558
H 2.521 -1.106 -1.538
H 4.432 -1.158 -0.297
H 3.508 -2.685 -0.216
H 4.641 -2.257 1.084
H 1.164 0.046 2.379
H -0.771 1.223 1.371

Product (Å), 124 kJ/mol from the start
C -3.339 0.699 1.250
C -2.877 1.679 0.219
O -2.544 2.809 0.443
O -2.757 1.082 -0.997
C -1.433 1.191 -1.530
S -2.068 -0.611 1.369
C -0.539 0.136 -0.890
C 0.861 0.308 -1.422
C 1.928 -0.116 -0.736
C 1.748 -0.722 0.583
O 2.807 -1.314 1.208
C 3.641 -2.115 0.382
C 0.583 -0.615 1.236
C -0.566 0.165 0.651
H -3.474 1.202 2.202
H -4.257 0.209 0.932
H -1.518 1.025 -2.602
H -1.051 2.198 -1.353
H -0.906 -0.852 -1.196
H 0.984 0.751 -2.402
H 2.925 -0.004 -1.136
H 4.281 -1.506 -0.257
H 3.047 -2.789 -0.236
H 4.264 -2.695 1.054
H 0.492 -1.013 2.237
H -0.517 1.198 1.017

Changing bonds at start, saddle and product (Å; atoms numbered as listed): S6–H19 1.34, 2.22, 2.83; S6–C14 4.57, 2.77, 1.84; C7–H19 3.82, 1.15, 1.10